[R]C(O)=CC(C)=O ([1,3] hydrogen shift): computed barriers against R (gas phase, no zero-point energy; closed-shell steps only; lowest routes found; machine-learned potential)

R = silyl: CC(=O)/C=C(\O)[SiH3] → CC(O)=C=C(O)[SiH3]

| R | barrier (kcal/mol) | reaction energy (kcal/mol) |
|---|---|---|
| acetyl | 68.6 ± 0.4 | 31.1 ± 0.4 |
| aminomethyl | 72.4 ± 0.6 | 36.7 ± 0.6 |
| dihydroxyboryl | 72.4 ± 0.6 | 35.2 ± 0.6 |
| oxiranyl | 72.7 ± 0.4 | 36.7 ± 0.4 |
| cyano | 74.3 ± 0.6 | 35.0 ± 0.6 |
| mercapto | 76.3 ± 0.5 | 41.1 ± 0.5 |
| silyl | 76.6 ± 0.5 | 35.1 ± 0.5 |
| cyclopropyl | 77.6 ± 0.4 | 38.0 ± 0.4 |
| tert-butyl | 78.1 ± 0.4 | 37.1 ± 0.4 |
| H | 78.5 ± 0.3 | 36.4 ± 0.2 |
| trifluoromethyl | 78.6 ± 0.7 | 35.1 ± 0.7 |
| amino | 79.0 ± 0.5 | 44.3 ± 0.5 |
| difluoromethyl | 79.8 ± 0.6 | 35.8 ± 0.6 |